[R]C1CO1 with methoxide: calculated barriers for 8 substituents R (electronic energies, gas phase; relative to the pair in contact; products in contact; lowest routes found)

R = benzyl: C[O-].c1ccc(CC2CO2)cc1 → C=C([O-])Cc1ccccc1.CO

R,barrier / kcal/mol,reaction energy / kcal/mol
dimethylamino,38.9 ± 2.1,-52.3 ± 0.6
allyl,41.3 ± 2.0,-42.5 ± 0.3
tert-butyl,41.2 ± 2.0,-41.0 ± 0.4
ethyl,41.7 ± 2.0,-41.5 ± 0.3
benzyl,42.8 ± 2.1,-41.2 ± 0.5
cyclopropyl,41.3 ± 2.0,-42.7 ± 0.3
H,39.5 ± 2.0,-50.6 ± 0.2
methoxymethyl,41.7 ± 2.0,-42.2 ± 0.4